Calculated relative energies of isomers, eV (gas phase, electronic energies; best shapes found)

CC(C)=NCC(N)PN < CC(C)=NCC=[PH](N)N < CC(C)=NCC([NH3+])[P-]N
0.00, 0.48 ± 0.03, 1.48 ± 0.03

C/C=C(/C)C(O)O < C/C(=C/O)C(C)O < CC[C@]1(C)O[C@H]1O ≈ CC[C@]1(C)O[C@@H]1O
0.00, 0.05 ± 0.01, 0.38 ± 0.01, 0.38 ± 0.01

Cc1cc(ON=O)no1 < Cc1cc([N+](=O)[O-])no1 < Cc1cc(=[N+]=O)n([O-])o1
0.00, 0.21 ± 0.03, 1.49 ± 0.03

CCO[SiH2]NC(=O)N=C=O < CCO[SiH2]OC(=N)N=C=O < CCO[SiH2]/N=C(/O)N=C=O
0.00, 0.20 ± 0.03, 0.69 ± 0.03